Computed reactions and their energies (gas phase, electronic energies; closed-shell steps only; ±3 kJ/mol)

Reactions of COC(=O)/N=C\OC1CO1
* CO/C(=N/C=O)OC1CO1, reaction energy 29 kJ/mol  ([1,5] shift of a group)